Isomers by computed energy, kcal/mol (gas phase, electronic energies; best shapes found; ±0.6 kcal/mol)

isomer,energy
C[C@@H]1[C@@H](C)C1(F)C=N,0.0
CC[C@@H]1C[C@]1(F)C=N,1.4
CCC(C)C(F)=C=N,8.7
CC[C@@H](C)[C@]1(F)C=N1,11.8
C[C@@H]1[NH2+][C-]=C(F)[C@H]1C,37.7